Calculated reaction energies (gas phase, no zero-point energy; products apart; ±0.7 kcal/mol)

{"reactant": "CNO[C@@]12CS[C@@H](O1)SS2", "reactions_kcal_mol": [{"product": "CNOC(=O)C/[S+]=C\\S[S-]", "reaction_energy": 1}, {"product": "C=N.O[C@@]12CS[C@@H](O1)SS2", "reaction_energy": -20}]}